Easiest reactions found, calculated (gas phase, no zero-point energy; relative to separate molecules; machine-learned potential, ±0.8 kcal/mol)

product, reaction energy, barrier (kcal/mol)

**C1=CNOC1.C=C=C(C)OP**
C=C([C@@H]1C=NOC1)[C@H](C)OP	-50.7	32.1  (addition)